[1,5] shift of a group, calculated (gas phase, no zero-point energy; closed-shell steps only; from a machine-learned potential)

barrier, reaction energy in kcal/mol
C/C(C=S)=C/CNCl → C=C/C(C)=C\SNCl: 46 ± 1, 6 ± 1
Cc1ccn(N)c1N=O → CC1=CC(N)N=C1N=O: 56 ± 1, -1 ± 2
O=CC#COCO → O=C=C=COCO: 43 ± 1, -17 ± 1
CC1(C)C=CC=N1 → Cc1cccn1C: 52 ± 1, -9 ± 1
CCCC1=NC=CC1O → CCCC1(O)C=CC=N1: 40 ± 1, -4 ± 1
CCC(O)/C=C([SiH3])\C=C(/O)S → CC/C=C/C([SiH3])=C\C(O)(O)S: 58 ± 1, 0 ± 1
CCCC1=NC=CC1O → CCCC1=CC(O)C=N1: 60 ± 1, 1 ± 1
CC=C=C(C)/C(S)=C/F → C#C/C(C)=C(/S)C(C)F: 80 ± 1, -3 ± 1
O=C1C(Cl)=CNC1Br → N=C/C(Cl)=C1/OC1Br: 64 ± 1, 48 ± 1
NC(S)=C=CCN1OS1 → [NH2+]=C(S)C1=CCN([O-])S1: 14 ± 1, -24 ± 2
N#CC(Br)=C1CC1 → C=C1CN=C=C1Br: 67 ± 2, 43 ± 2
COn1cc(C)c(C)n1 → COC1N=NC(C)=C1C: 51 ± 1, -8 ± 1